Computed reactions, easiest found (electronic energies, gas phase; products apart; machine-learned potential, ±0.5 kcal/mol)

reaction, barrier, reaction energy (kcal/mol)
C[C@@]1(O)C[C@H](F)O1>>CC(=O)CC(O)F  41.6  -14.6
C[C@@]1(O)C[C@H](F)O1>>C=C(C)O.O=CF  44.8  6.5
C[C@@]1(O)C[C@H](F)O1>>C=CF.CC(=O)O  57.5  1.1
C[C@@]1(O)C[C@H](F)O1>>CC1(O)C=CO1.F  63.1  28.6
C[C@@]1(O)C[C@H](F)O1>>CC(=O)OC(C)F  68.5  -22.4
C[C@@]1(O)C[C@H](F)O1>>C=C1CC(F)O1.O  75.7  23.4
CNC#CC(C)(O)NC>>CN.CNC#CC(C)=O  38.6  6.1
CNC#CC(C)(O)NC>>C/N=C(/C)C#CNC.O  43.8  3.9
CNC#CC(C)(O)NC>>C#CNC.C/N=C(/C)O  61.8  10.0
CNC#CC(C)(O)NC>>C#CNC.CNC(C)=O  65.7  -4.5
CNC#CC(C)(O)NC>>C/N=C\[C-]1[NH+](C)C1(C)O  72.2  24.1